Calculated start, saddle point and product (gas phase, no zero-point energy; ±0.018 eV)

C=CC1(C=C)C(C)C1(C)C → C=C/C(=C/C)C(C)C(=C)C

26
reactant, positions in Å
C -0.5 -0.6 2.5
C -0.8 -0.8 1.2
C -0.4 0.2 0.2
C -1.5 1.2 -0.1
C -2.7 1.2 0.5
C 1.0 0.8 -0.0
C 2.1 0.5 0.9
C 0.4 -0.2 -1.0
C 0.1 0.3 -2.4
C 1.0 -1.6 -1.0
H 0.0 0.3 2.9
H -0.8 -1.4 3.2
H -1.3 -1.7 0.9
H -1.4 1.9 -0.9
H -3.0 0.5 1.3
H -3.5 2.0 0.2
H 1.0 1.8 -0.4
H 2.1 -0.5 1.3
H 3.1 0.6 0.4
H 2.1 1.2 1.8
H -0.1 1.4 -2.4
H -0.7 -0.2 -2.8
H 1.0 0.1 -3.1
H 1.9 -1.7 -1.6
H 0.2 -2.3 -1.5
H 1.1 -2.0 0.0

26
transition state, 1.58 eV above the reactant
C 0.0 -1.4 1.9
C -0.8 -0.3 1.4
C -0.5 0.7 0.5
C -1.5 1.6 0.0
C -2.8 1.2 -0.2
C 0.9 0.9 -0.1
C 2.1 1.0 0.8
C 0.7 -0.3 -1.0
C -0.1 -0.2 -2.2
C 1.1 -1.6 -0.5
H 1.1 -1.2 2.1
H -0.4 -2.1 2.5
H -1.9 -0.4 1.7
H -1.2 2.6 -0.2
H -3.2 0.2 -0.0
H -3.5 1.9 -0.5
H 0.8 1.8 -0.7
H 2.3 0.1 1.4
H 3.0 1.1 0.1
H 2.1 1.8 1.4
H -0.7 0.7 -2.2
H -0.8 -1.0 -2.4
H 0.5 -0.1 -3.1
H 2.1 -1.6 -0.1
H 0.9 -2.4 -1.2
H 0.4 -1.8 0.5

26
product, -0.32 eV relative to the reactant
C -0.3 -1.3 1.9
C -0.9 -0.0 1.4
C -0.5 0.8 0.4
C -1.2 2.0 0.1
C -2.6 2.1 0.0
C 0.8 0.6 -0.3
C 2.0 0.8 0.5
C 0.8 -0.7 -1.1
C -0.4 -1.0 -2.0
C 1.8 -1.6 -1.1
H -0.1 -1.3 3.0
H -1.0 -2.1 1.7
H -1.8 0.3 1.9
H -0.6 2.9 -0.2
H -3.2 1.2 0.2
H -3.0 3.0 -0.2
H 0.8 1.3 -1.1
H 2.1 0.1 1.3
H 2.9 0.8 -0.1
H 2.0 1.8 1.0
H -1.3 -1.1 -1.4
H -0.3 -1.9 -2.6
H -0.6 -0.1 -2.6
H 2.7 -1.4 -0.5
H 1.8 -2.5 -1.7
H 0.6 -1.6 1.4

Changing bonds at start, saddle and product (Å; atoms numbered as listed): C3–C8 1.53, 2.12, 2.53; C10–H26 1.09, 1.31, 2.76; C1–H26 3.27, 1.49, 1.08